Partners for CC(=O)CN: lowest computed barriers found (electronic energies, gas phase; relative to separate molecules; closed-shell steps only; from a machine-learned potential, ±0.7 kcal/mol)

| partner | products | barrier (kcal/mol) | reaction energy (kcal/mol) |
|---|---|---|---|
| nitrone | CN1COC(C)(CN)O1 | 9.7 | -17.2 |
| phenol | C[C@@](O)(CN)[C@@H]1C=CC=CC1=O | 24.7 | 3.2 |
| furan | C[C@@]1(CN)O[C@@H]2C=C[C@H]1O2 | 28.6 | 6.8 |
| trimethylamine | CN(C)CC(C)(O)CN | 75.1 | -12.4 |
| formic acid | CC(O)(CN)OC=O | 10.2 | -9.0 |
| methanethiol | CSC(C)(O)CN | 15.1 | -14.1 |
| pyrrole | C[C@@](O)(CN)[C@H]1C=CN=C1 | 41.5 | 9.5 |